Lowest calculated barriers found (electronic energies, gas phase; relative to separate molecules; products apart, ions in contact; closed-shell steps only)

C=C(C)C(=C)C(Br)C(=C)C

| product | barrier (kcal/mol) | reaction energy (kcal/mol) | kind |
|---|---|---|---|
| C=C(C)C(Br)C1=C(C)CC1 | 42.7 ± 0.7 | 4.8 ± 0.7 | ring closure (ring of 4) |
| C=C1[C@@H](Br)[C@]2(C)C[C@@]1(C)C2 | 48.1 ± 2.1 | -10.0 ± 0.7 |  |
| C#CC.C=C(C)/C(C)=C/Br | 72.0 ± 0.7 | 34.3 ± 0.7 |  |

* * *

CC(CBr)N=O.O=C(S)C1=C=[PH2]1

| product | barrier (kcal/mol) | reaction energy (kcal/mol) | kind |
|---|---|---|---|
| CC(CBr)[N+]([O-])=C=C(P)C(=O)S | 4.5 ± 0.8 | -58.6 ± 0.9 |  |

* * *

C=CC(S)CCO

| product | barrier (kcal/mol) | reaction energy (kcal/mol) | kind |
|---|---|---|---|
| C[C@@H]1S[C@@H]1CCO | 53.6 ± 0.5 | -6.4 ± 0.5 |  |
| C[C@@H]1S[C@H]1CCO | 53.9 ± 0.5 | -7.3 ± 0.5 |  |
| C[C@@H]1OCC[C@@H]1S | 54.6 ± 0.5 | -12.7 ± 0.5 |  |
| SC1CCOCC1 | 68.0 ± 0.5 | -14.5 ± 0.5 |  |
| C=CC(S)C=C.O | 71.5 ± 0.5 | 12.5 ± 0.5 | loss of water |
| C=CC(C)S.C=O | 93.6 ± 0.5 | 17.4 ± 0.5 | loss of formaldehyde |

* * *

C[C@@H]1OCC[C@H](C)O1

| product | barrier (kcal/mol) | reaction energy (kcal/mol) | kind |
|---|---|---|---|
| C=COC(C)CCO | 69.9 ± 0.3 | 20.5 ± 0.3 |  |
| C=CCCOC(C)O | 70.1 ± 0.3 | 16.4 ± 0.3 |  |
| C=COCCC(C)O | 70.9 ± 0.3 | 19.2 ± 0.3 |  |
| C/C=C/COC(C)O | 81.8 ± 0.3 | 14.3 ± 0.3 |  |
| C=C[C@H](C)O[C@H](C)O | 83.4 ± 0.3 | 14.3 ± 0.3 |  |

* * *

CCN=C=C(CF)OCC

| product | barrier (kcal/mol) | reaction energy (kcal/mol) | kind |
|---|---|---|---|
| C=C.CCOC(C#N)CF | 37.6 ± 0.8 | -3.3 ± 0.7 | loss of ethylene |
| C/C=[O+]/[C-](/C=N\CC)CF | 43.0 ± 0.7 | 28.5 ± 0.7 | [1,4] hydrogen shift |
| C=C.CC/N=C\C(=O)CF | 49.2 ± 0.7 | 3.2 ± 0.7 | loss of ethylene |
| CC=O.CCNC#CCF | 54.4 ± 0.7 | 14.9 ± 0.7 | loss of acetaldehyde |
| C/C=N/C#CCF.CCO | 71.7 ± 0.7 | 20.2 ± 0.7 | loss of ethanol |

* * *

O=C1[C@@H](F)[C@@H]2CSN12

| product | barrier (kcal/mol) | reaction energy (kcal/mol) | kind |
|---|---|---|---|
| O=C=NSC/C=C/F | 32.3 ± 0.6 | -22.9 ± 0.6 |  |

* * *

CCCCCCSF

| product | barrier (kcal/mol) | reaction energy (kcal/mol) | kind |
|---|---|---|---|
| CCCCCC=S.F | 53.2 ± 0.6 | -0.9 ± 0.6 | loss of hydrogen fluoride |
| CCCCC1CS1.F | 69.3 ± 0.6 | -3.9 ± 0.6 | loss of hydrogen fluoride |
| CCCC1CCS1.F | 73.4 ± 0.6 | -2.6 ± 0.6 | loss of hydrogen fluoride |

* * *

ClC1CNCS1.N#CC(=S)CF

| product | barrier (kcal/mol) | reaction energy (kcal/mol) | kind |
|---|---|---|---|
| N#CC([S-])(CF)[NH+]1CSC(Cl)C1 | 1.8 ± 0.8 | -0.8 ± 0.8 | addition |

* * *

C[C@@H]1[C@@H]2C=N[C@H]12.N=C1CCN1O

| product | barrier (kcal/mol) | reaction energy (kcal/mol) | kind |
|---|---|---|---|
| C[C@H]1C2=N[C@H]([C@@]3(N)CCN3O)[C@H]21 | 58.4 ± 0.8 | 25.5 ± 0.8 | addition |
| C[C@@H]1C[C@@H]1/N=C/ON1CCC1=N | 62.6 ± 0.9 | -41.7 ± 0.8 |  |

* * *

COCO[C@@]12CC[C@@H](CN1)C2

| product | barrier (kcal/mol) | reaction energy (kcal/mol) | kind |
|---|---|---|---|
| C1CC2CN=C1C2.COCO | 78.7 ± 0.8 | 64.7 ± 0.8 |  |
| C=O.CO[C@@]12CC[C@@H](CN1)C2 | 79.4 ± 0.8 | 16.6 ± 0.8 | loss of formaldehyde |
| C1C[C@H]2C[C@@H]1CN2.COC=O | 96.0 ± 0.8 | -5.7 ± 0.8 |  |

* * *

CC1=C=C(CN)C=CN1

| product | barrier (kcal/mol) | reaction energy (kcal/mol) | kind |
|---|---|---|---|
| CC#C/C(=C\C=N)CN | 27.1 ± 0.6 | 1.8 ± 0.6 | ring opening |
| Cc1cc(CN)ccn1 | 61.1 ± 0.6 | -54.7 ± 0.6 |  |
| CC1=C2/C(=C/N)C2CN1 | 101.2 ± 0.6 | 31.5 ± 0.6 |  |

* * *

C#CCCC(O)=[SH+]

| product | barrier (kcal/mol) | reaction energy (kcal/mol) | kind |
|---|---|---|---|
| C=C1CCC(=[SH+])O1 | 21.5 ± 0.5 | -26.0 ± 0.5 |  |
| C#CCCC#[S+].O | 52.9 ± 0.5 | 20.1 ± 0.5 | loss of water |
| O/C=C1/CCC1=[SH+] | 69.5 ± 0.5 | -13.5 ± 0.5 |  |